[1,3] hydrogen shift: 15 computed examples (gas phase, no zero-point energy; closed-shell steps only; from a machine-learned potential)

barrier in kcal/mol
C=CC(C)(CC)CC=O → C=CC(C)(/C=C/O)CC: 71 ± 1
COC(C)N(OC)C(C)=O → C=C(O)N(OC)C(C)OC: 71 ± 1
N#CC(C(N)=O)=C1OCCO1 → N#CC(C(=N)O)=C1OCCO1: 46 ± 1
FC(S)C(=S)Cl → F/C(S)=C(/S)Cl: 61 ± 1
CCC1=N[SiH2]C=N1 → C/C=C1\[N-][SiH2]C=[NH+]1: 60 ± 1
C[C@H](F)[C@@H](CBr)N[C@@H](C)O → [CH2-][C@@H](O)[NH2+][C@H](CBr)[C@H](C)F: 72 ± 1
CN/C(C)=C1/CCC1=N → C=[NH+]C(C)C1=C([NH-])CC1: 85 ± 2
CC#CC(N)(C#CO)CN → CC#CC(N)(C=C=O)CN: 21 ± 1
C[C@@H]1CCC[C@H](C(N)=O)C1 → C[C@@H]1CCC[C@H](C(=N)O)C1: 45 ± 1
CC(=O)C1C=C=NCC1 → C/C(O)=C1/C=C=NCC1: 64 ± 1
CC(=O)[C@@H]1C[C@]1(O)F → C/C(O)=C1\CC1(O)F: 68 ± 1
CC1(P)OCC(O)=C=C1F → CC1(P)OCC(=O)C=C1F: 24 ± 1
COC(O)C[S+]1[BH2-]C(=N)C1 → COC(O)C[S+]1[BH2-]C(N)=C1: 67 ± 1
CCC(C)C(=S)C(O)=S → CCC(C)C(=S)C(=O)S: 33 ± 1
CC(S)NCS → CC([S-])[NH2+]CS: 33 ± 1